Calculated reactions, lowest barriers found (gas phase, electronic energies; products apart; closed-shell steps only; from a machine-learned potential)

C=C(C)N=C=C=COC=O

| product | barrier (kJ/mol) | reaction energy (kJ/mol) | kind |
|---|---|---|---|
| C=C(C)N=C=C(C=O)C=O | 122 ± 3 | -83 ± 3 | [1,3] shift of a group |
| C#CC.N#C/C=C\OC=O | 198 ± 3 | -9 ± 3 |  |
| CC1=N[C]/C(=C/OC=O)C1 | 200 ± 3 | +71 ± 9 | ring closure (ring of 5) |
| CC1=NC#CC(OC=O)C1 | 209 ± 3 | +88 ± 3 | ring closure (ring of 6) |
| CC(C)=NC#C[C]OC=O | 285 ± 3 | +138 ± 3 | [1,6] hydrogen shift |
| CC(C)=NC1=C=C1OC=O | 375 ± 3 | +115 ± 3 |  |

* * *

C[O+]1[BH-]2C(O)C21C

| product | barrier (kJ/mol) | reaction energy (kJ/mol) | kind |
|---|---|---|---|
| COB/C(C)=C\O | 33 ± 2 | -327 ± 2 |  |

* * *

C[C@@H]1CCS[C@@H](C)P1C

| product | barrier (kJ/mol) | reaction energy (kJ/mol) | kind |
|---|---|---|---|
| CCP(C)C(C)CC=S | 296 ± 9 | +83 ± 3 |  |
| CCC(C)P(C)C(C)=S | 321 ± 9 | +56 ± 3 |  |
| C=C[C@@H](C)P(C)[C@H](C)S | 331 ± 9 | +83 ± 3 |  |

* * *

Cc1ccc(C2=CC2[N+](=O)[O-])cc1

| product | barrier (kJ/mol) | reaction energy (kJ/mol) | kind |
|---|---|---|---|
| Cc1ccc(C2(ON=O)C=C2)cc1 | 149 ± 4 | +39 ± 4 | [2,3] sigmatropic shift |
| Cc1ccc(C2=C=C2)cc1.O=NO | 186 ± 4 | +187 ± 4 |  |
| Cc1ccc(C2=CC2ON=O)cc1 | 194 ± 4 | +16 ± 4 | [1,2] shift of a group |
| Cc1ccc(-c2co[n+]([O-])c2)cc1 | 220 ± 9 | -135 ± 4 | [1,3] shift of a group |

* * *

CCC1C=C1OC(F)(F)F

| product | barrier (kJ/mol) | reaction energy (kJ/mol) | kind |
|---|---|---|---|
| CC/C=C\[C]OC(F)(F)F | 116 ± 3 | +34 ± 3 | ring opening |
| C=C.FC(F)(F)OC1C=C1 | 227 ± 3 | +82 ± 3 | loss of ethylene |

* * *

CC(=O)NC1=CC1c1ccc(Cl)cc1

| product | barrier (kJ/mol) | reaction energy (kJ/mol) | kind |
|---|---|---|---|
| C/C(O)=N\C1=CC1c1ccc(Cl)cc1 | 188 ± 4 | +50 ± 4 | [1,3] hydrogen shift |
| CC(=O)N=C=C/C=C1\C=CC(Cl)=CC1 | 246 ± 4 | +53 ± 4 |  |
| CC(=O)N=C=CCc1ccc(Cl)cc1 | 313 ± 4 | -58 ± 4 |  |
| CC(=O)/N=C1/CC1c1ccc(Cl)cc1 | 332 ± 4 | -15 ± 4 |  |
| CC(=O)N=C1C=C1.ClC1=CC=CC=C1 | 338 ± 4 | +126 ± 4 |  |
| C.O=C=NC1=CC1c1ccc(Cl)cc1 | 363 ± 4 | +79 ± 4 | loss of methane |